Calculated reactions, lowest barriers found (electronic energies, gas phase; reactants and products apart; closed-shell steps only)

**CCC(CO)NN**
  CCC(=N)CO.N   Ea = 312 ± 2 kJ/mol, reaction energy -67 ± 2 kJ/mol
  CC/C=N\N.CO   Ea = 353 ± 9 kJ/mol, reaction energy 68 ± 2 kJ/mol
  C=O.CCCNN   Ea = 393 ± 2 kJ/mol, reaction energy 92 ± 2 kJ/mol

* * *

**C=C=CC(F)(CC)C(=O)C=O**
  C=C[C@H]1C(=O)C(=O)[C@]1(F)CC   Ea = 203 ± 3 kJ/mol, reaction energy -50 ± 3 kJ/mol
  O=CC(=O)[C@]1(F)CC[C@H]2C[C@H]21   Ea = 295 ± 3 kJ/mol, reaction energy -98 ± 3 kJ/mol

* * *

**C=C(N)P(C)C.CC1(C)N=C1O**
  CC(=N)P(C)C.CC1(C)N=C1O   Ea = 46 ± 4 kJ/mol, reaction energy -13 ± 4 kJ/mol

* * *

**C=C1OCC(P)C1=S**
  C=C1OC[C@H]2P[C@@]12S   Ea = 185 ± 9 kJ/mol, reaction energy 6 ± 2 kJ/mol
  C[C@]12OC[C@H](P1)C2=S   Ea = 207 ± 9 kJ/mol, reaction energy 18 ± 2 kJ/mol
  C=C1OCC(P)=C1S   Ea = 248 ± 2 kJ/mol, reaction energy -11 ± 2 kJ/mol
  C=C1[OH+]CC(P)=C1[S-]   Ea = 295 ± 2 kJ/mol, reaction energy 227 ± 2 kJ/mol
  C=C(OC)C(=S)C=P   Ea = 359 ± 9 kJ/mol, reaction energy 82 ± 2 kJ/mol

* * *

**CC1=C(C=N)CC=CC1**
  C[C@H]1C=C[C@H]2C[C@@]12C=N   Ea = 265 ± 3 kJ/mol, reaction energy 59 ± 3 kJ/mol
  C=C1CC[C@H]2C[C@@]12C=N   Ea = 340 ± 3 kJ/mol, reaction energy 55 ± 3 kJ/mol
  C[C@]12C[C@H]1CCC2=C=N   Ea = 364 ± 3 kJ/mol, reaction energy 89 ± 3 kJ/mol
  C=NC1=C(C)CC=CC1   Ea = 409 ± 9 kJ/mol, reaction energy 31 ± 3 kJ/mol

* * *

**C[C@H]1C(=N)O[C@@H]1F**
  CC=C=N.O=CF   Ea = 202 ± 2 kJ/mol, reaction energy 84 ± 2 kJ/mol
  CCC(F)OC#N   Ea = 380 ± 2 kJ/mol, reaction energy 18 ± 2 kJ/mol